Calculated reaction energies (gas phase, electronic energies; products apart; ±0.5 kcal/mol)

reaction, reaction energy (kcal/mol)
C=C=C(Cl)CCO>>C=CC(=C)Cl.C=O,4.7
C=C=C(Cl)CCO>>OCCC#CCCl,-0.2
C=C=C(Cl)CCO>>CC1=C(Cl)CCO1,-27.6
C=C=C(Cl)CCO>>C=C1OCCC1Cl,-26.6
C=C=C(Cl)CCO>>C=C=C=CCO.Cl,25.4
C=C=C(Cl)CCO>>ClC1=CCOCC1,-25.1
C[C@@H](N)C1=N[C@H](F)OC1=C=O>>C[C@H]1NC(=O)[C@@H]2O[C@@H](F)N=C21,-26.4
C[C@@H](N)C1=N[C@H](F)OC1=C=O>>C[C@H]1NC(=O)[C@H]2O[C@@H](F)N=C21,-25.8
C[C@@H](N)C1=N[C@H](F)OC1=C=O>>CC(N)c1nc(F)oc1C=O,-16.9
C[C@@H](N)C1=N[C@H](F)OC1=C=O>>C[C@H]1NC(=O)C2=C1N[C@H](F)O2,-22.7
C[C@@H](N)C1=N[C@H](F)OC1=C=O>>C/C(N)=C1\NC(F)OC1=C=O,8.7